[1,5] hydrogen shift, calculated barrier and reaction energy (electronic energies, gas phase; closed-shell steps only; machine-learned potential)

barrier, reaction energy in kJ/mol
CN/C(C#N)=C/N → CNC(=C=N)C=N: 225 ± 2, 103 ± 2
C/C(N)=N\C(C)=C(/C)N → C=C(N)/N=C(/C)C(C)N: 191 ± 3, 46 ± 3
OCC1CC[C+]1CF → [OH2+]CC1CC/C1=C\F: 25 ± 2, -26 ± 2
CCC1C/C1=C/C=O → CCC1=C(/C=C\O)C1: 185 ± 1, 67 ± 1
C=N[C@H]1/C(=C(\O)F)[C@@H]1PC → C=[NH+][C@H]1/C(=C(\[O-])F)[C@@H]1PC: 74 ± 3, 65 ± 3
C/C(S)=N\C#CCN → CC(S)N=C=C=CN: 327 ± 2, 8 ± 2
C/C=C(Cl)/C(=C/F)C(N)Cl → C=C/C(Cl)=C(\CF)C(N)Cl: 298 ± 3, 13 ± 3
CCC(=S)/C=C(/N)NC → CC/C(S)=C/C(N)=N/C: 37 ± 3, 34 ± 3
C/C=C1\C=CCCO1 → CCC1=CC=CCO1: 284 ± 1, -5 ± 1
N=C=C/C(Cl)=C(\N)F → N#C/C=C(/Cl)C(N)F: 192 ± 2, -107 ± 2
CC(=N/O)/C(F)=N/[SiH3] → C/C(N=O)=C(\F)N[SiH3]: 50 ± 2, 32 ± 2
CC#C/C(C=O)=C/C → C=CC(=C=CC)C=O: 330 ± 1, 2 ± 1
C=C1CC1/C(C)=C(\Br)C=O → C=C1C/C1=C(C)/C(Br)=C/O: 378 ± 3, 38 ± 3
C=C(F)C1=CNC1 → C/C(F)=C1\C=NC1: 345 ± 2, -23 ± 2
O=C1C=CCCC1O → OC1=CC=CCC1O: 375 ± 1, 50 ± 1
C=C(P)C(=C/N)/C(O)=N/C → C=C(P)/C(C=N)=C(\O)NC: 45 ± 3, 0 ± 3
C=C=C/C(=C\S)C(=C)S → C=C/C=C(\C=S)C(=C)S: 79 ± 3, -58 ± 3
O/C(N=S)=C1/NCCN1S → O/C(=N/S)C1=NCCN1S: 24 ± 3, -23 ± 3
C=C/C(=C\N)C(=N)N → C=CC(C=N)=C(N)N: 287 ± 3, -6 ± 2
C=C(N)/C(C)=C\NC → C/N=C/C(C)=C(\C)N: 98 ± 2, -30 ± 2
C=CN(C)C(=O)CC=O → C/C=[N+](/C)C(=O)/C=C\[O-]: 193 ± 3, 75 ± 3